Calculated reactions (gas phase, electronic energies; relative to the pair in contact)

product, barrier (kcal/mol)

From COC(=O)OCC(F)F.[C-]#N
COC([O-])(C#N)OCC(F)F	10.6 ± 0.8  (addition)
COC(=O)O/C=C/F.F.[C-]#N	37.9 ± 0.8  (loss of hydrogen fluoride)
C#N.C=C(F)F.COC(=O)[O-]	46.9 ± 0.8  (loss of hydrogen cyanide)
CC#N.O=C([O-])OCC(F)F	61.5 ± 0.8  (substitution at carbon)

* * *

From COC(=O)OC[Si](C)(C)C.[Br-]
CBr.C[Si](C)(C)COC(=O)[O-]	21.4 ± 0.9  (substitution at carbon)
COC(=O)[O-].C[Si](C)(C)CBr	54.7 ± 0.9  (substitution at carbon)
COC=O.C[Si](C)(C)C=O.[Br-]	106.0 ± 2.1

* * *

From COC(=O)OCc1ccc(F)cc1.[OH-]
COC(=O)O[CH-]c1ccc(F)cc1.O	8.0 ± 1.0  (hydrogen transfer between molecules)
COC(=O)OCc1[c-]cc(F)cc1.O	8.2 ± 1.0  (hydrogen transfer between molecules)
COC(=O)OCc1c[c-]c(F)cc1.O	8.8 ± 1.0  (hydrogen transfer between molecules)
COC(=O)[O-].OCc1ccc(F)cc1	14.2 ± 1.0  (substitution at carbon)
O.[CH2-]OC(=O)OCc1ccc(F)cc1	17.8 ± 1.0  (hydrogen transfer between molecules)

* * *

From COC(=O)OCCC#N.[C-]#N
COC([O-])(C#N)OCCC#N	6.5 ± 0.8  (addition)
COC(=O)[O-].N#CCCC#N	16.8 ± 0.8  (substitution at carbon)

* * *

From COC(=O)COC(=O)OC.[C-]#N
COC(=O)COC([O-])(C#N)OC	7.6 ± 0.8  (addition)
C#N.COC(=O)O/C=C(\[O-])OC	14.6 ± 0.8  (hydrogen transfer between molecules)
COC(=O)OCC#N.CO[C-]=O	60.7 ± 0.8  (substitution at carbon)
COC(=O)CC#N.COC(=O)[O-]	61.8 ± 0.8  (substitution at carbon)

* * *

From COC(=O)OCO.[Cl-]
C=O.COC(=O)O.[Cl-]	25.7 ± 0.6  (loss of formaldehyde)
CCl.O=C([O-])OCO	69.4 ± 0.6  (substitution at carbon)

* * *

From C=C[O-].COC(=O)OC
C=COC.COC(=O)[O-]	13.1 ± 0.4  (substitution at carbon)
C=C[O-].COC(=O)CO	70.5 ± 0.4

* * *

From C=[O+]C.CC#CCOC(=O)OC
CC#CC(COC)O/C(O)=[O+]/C	40.8 ± 0.5  (addition)
C=O.CC#CC[O+](C)C(=O)OC	58.2 ± 0.5  (substitution at carbon)